Computed reactant, transition state and product (gas phase, no zero-point energy; ±0.6 kcal/mol)

C=C(C#CC)C(S)ON → C=C(C#CC)C=S.NO

Reactant (Å):
C -1.14 -1.06 -1.93
C -0.54 -0.60 -0.83
C 0.49 0.39 -0.87
C 1.38 1.21 -0.87
C 2.42 2.23 -0.89
C -0.93 -1.12 0.52
S 0.44 -2.00 1.35
O -1.40 -0.03 1.28
N -2.02 -0.54 2.46
H -1.91 -1.81 -1.87
H -0.85 -0.70 -2.91
H 2.92 2.28 0.08
H 3.17 2.00 -1.64
H 2.01 3.21 -1.10
H -1.72 -1.87 0.43
H 1.36 -1.06 1.07
H -1.28 -0.56 3.16
H -2.63 0.23 2.72

Transition state (Å), 42.0 kcal/mol above it:
C -1.28 -1.05 -1.85
C -0.50 -0.63 -0.84
C 0.52 0.34 -1.00
C 1.39 1.18 -1.10
C 2.45 2.17 -1.22
C -0.69 -1.23 0.52
S 0.74 -1.88 1.37
O -0.95 -0.04 1.51
N -1.94 -0.48 2.47
H -2.05 -1.79 -1.68
H -1.13 -0.68 -2.85
H 3.01 2.25 -0.28
H 3.14 1.90 -2.01
H 2.04 3.15 -1.45
H -1.59 -1.82 0.57
H 0.07 -0.34 1.91
H -1.44 -1.21 2.99
H -2.01 0.33 3.09

Product (Å), at 12.3 kcal/mol:
C -1.34 -1.22 -2.08
C -0.47 -1.13 -1.05
C 0.46 -0.06 -0.93
C 1.25 0.85 -0.80
C 2.21 1.94 -0.64
C -0.51 -2.16 -0.01
S 0.43 -2.22 1.31
O -1.40 0.97 1.44
N -1.36 0.55 2.80
H -2.04 -2.04 -2.13
H -1.36 -0.48 -2.86
H 2.71 1.87 0.32
H 2.96 1.90 -1.43
H 1.70 2.90 -0.70
H -1.25 -2.94 -0.19
H -0.54 0.78 1.05
H -1.05 -0.42 2.80
H -0.63 1.08 3.25

Bond lengths, start to saddle to product (Å; atoms in order): C6-O8 1.40, 1.57, 3.57; S7-H16 1.34, 1.76, 3.17; O8-H16 2.95, 1.14, 0.97